Computed reactions and their energies (electronic energies, gas phase; products apart; closed-shell steps only; ±3 kJ/mol)

reactant: C/N=C(/CCF)C(C)C
product: C=C/C(=N/C)C(C)C.F
reaction energy: 53 kJ/mol

reactant: C/N=C(/CCF)C(C)C
product: C.C=N/C(=C/C)CCF
reaction energy: 82 kJ/mol